Dissociation: 8 computed examples (gas phase, electronic energies; products apart, ions in contact; closed-shell steps only; machine-learned potential)

reaction energy, barrier in kcal/mol
C[C@@H]1C[C@H]2N[C@](N)(Cl)C2=N1 → C[C@@H]1C[C@H]2NC(=[NH2+])C2=N1.[Cl-]: -1.2 ± 0.7, 13.4 ± 0.7
CC1(C(=O)N=O)CCN1 → CC1=[NH+]CC1.O=C=N[O-]: 21.6 ± 2.1, 26.7 ± 2.1
CC[C@@](S)(ON)[C@]1(O)C[C@H]1C → CCC(=[SH+])[C@]1(O)C[C@H]1C.N[O-]: 49.3 ± 2.1, 51.4 ± 2.1
N=CC(=O)OON → N=CC(=O)[O-].[NH2+]=O: -4.9 ± 0.5, 0.8 ± 0.5
N#CCC(N)C=[N+]([O-])[O-] → N/C=C\[N+](=O)[O-].[CH2-]C#N: 16.9 ± 0.6, 26.5 ± 0.6
CO[C@@]1(C=C=S)C[C@H](N)N1 → C#C[S-].COC1=[NH+]C(N)C1: 26.3 ± 0.7, 29.3 ± 0.7
C/C(O)=C(/[S-])C#[O+] → CC(O)=C=S.[C-]#[O+]: 13.7 ± 0.5, 28.8 ± 0.5
CCN(/C(S)=N/C=N)C(N)Br → CCN(C=[NH2+])/C(S)=N/C=N.[Br-]: 0.2 ± 0.8, 12.5 ± 0.8